Computed activation energies (gas phase, no zero-point energy; relative to separate molecules; closed-shell steps only)

CB(C)/[CH:3]=C/[OH:4].ClC1([CH:2]=[O:1])CO1 → CB(C)[C@@H:3](C=[O:4])[O:1][CH2:2][C@@]1(Cl)CO1 (addition): broken O4–H5; formed O1–C3, C2–H5; activation energy 204 ± 4 kJ/mol

* * *

CC[C@@H:2](N=[CH2:1])[C@:3](C)(CC)N=[CH2:4] → CC/[CH:2]=N/[CH2:1][CH2:4]/N=[C:3](/C)CC ([3,3] sigmatropic shift): broken C2–C3; formed C1–C4; activation energy 110 ± 3 kJ/mol

CC[C@@H:2](N=[CH2:1])[C@:3](C)(CC)N=[CH2:4] → CC/[CH:2]=N/[CH2:1][CH2:4]/N=[C:3](\C)CC ([3,3] sigmatropic shift): broken C2–C3; formed C1–C4; activation energy 151 ± 3 kJ/mol

C=N[C@H](CC)[C@@:1](C)(N=[CH2:4])[CH2:2][CH3:3] → C=NC(CC)/[C:1](C)=N/[CH3:4].[CH2:2]=[CH2:3] (loss of ethylene): broken C1–C2, C3–H5; formed C4–H5; activation energy 219 ± 3 kJ/mol

C=N[C@@:3](CC)([C@@H:2](CC)N=[CH2:1])[CH3:4] → C=N[C:3](CC)=[CH2:4].CC/[CH:2]=N\[CH3:1] (fragmentation): broken C2–C3, C4–H5; formed C1–H5; activation energy 235 ± 3 kJ/mol

C=N[C@@](C)(CC)[C@H:2](N=[CH2:1])[CH2:3][CH3:4] → C=NC(C)(CC)/[CH:2]=N/[CH3:1].[CH2:3]=[CH2:4] (loss of ethylene): broken C2–C3, C4–H5; formed C1–H5; activation energy 241 ± 3 kJ/mol

CC[C@@H](N=[CH2:1])[C@](C)(CC)[N:2]=[CH2:3] → CC[C@H]1N=[CH:1][CH2:3][NH:2][C@@]1(C)CC (rearrangement): broken C1–H4; formed C1–C3, N2–H4; activation energy 409 ± 3 kJ/mol

* * *

Cc1cs/c(=[N:1]\C)[nH:2]1 → Cc1csc([NH:1]C)[n:2]1 ([1,3] hydrogen shift): broken N2–H3; formed N1–H3; activation energy 193 ± 2 kJ/mol

C/N=[c:1]1/[nH:2]c(C)c[s:3]1 → CN=[C:1]=[N:2]/C(C)=C\[SH:3] (rearrangement): broken C1–S3, N2–H4; formed S3–H4; activation energy 252 ± 3 kJ/mol

C/N=[c:1]1/[nH:2][c:3](C)c[s:4]1 → CN=[C:1]=[N:2][CH:3](C)C=[S:4] (rearrangement): broken C1–S4, N2–H5; formed C3–H5; activation energy 297 ± 2 kJ/mol

C/N=[c:1]1/[nH:2]c(C)c[s:3]1 → C/N=[CH:1]/[N:2]=C(/C)C=[S:3] (rearrangement): broken C1–S3, N2–H4; formed C1–H4; activation energy 323 ± 3 kJ/mol

Cc1[nH]/c(=N/[CH3:1])s[cH:2]1 → C[C-]1[NH+]=C(N=[CH2:1])S[CH2:2]1 ([1,5] hydrogen shift): broken C1–H3; formed C2–H3; activation energy 407 ± 2 kJ/mol

* * *

COC[C@H:1](OC)[C@@H:2](OC)[F:3] → COC/[C:1](OC)=[CH:2]/OC.[FH:3] (loss of hydrogen fluoride): broken C1–H4, C2–F3; formed F3–H4; activation energy 235 ± 3 kJ/mol

CO[C@@H](F)[C@@H:3](OC)[CH2:2][O:1]C → COC(F)[C:3](OC)=[CH2:2].C[OH:1] (loss of methanol): broken O1–C2, C3–H4; formed O1–H4; activation energy 312 ± 3 kJ/mol

CO[C@@H](F)[C@H:2]([CH2:1]OC)[O:3]C → COC(F)/[CH:2]=[CH:1]/OC.C[OH:3] (loss of methanol): broken C1–H4, C2–O3; formed O3–H4; activation energy 315 ± 3 kJ/mol

COC[C@H:1]([C@@H](F)OC)[O:2][CH3:3] → COC[C:1](C(F)OC)=[O:2].[CH4:3] (loss of methane): broken C1–H4, O2–C3; formed C3–H4; activation energy 369 ± 9 kJ/mol

COC[C@H](OC)[C@H:1](F)[O:2][CH3:3] → COCC(OC)[C:1](F)=[O:2].[CH4:3] (loss of methane): broken C1–H4, O2–C3; formed C3–H4; activation energy 370 ± 9 kJ/mol

CO[C@H](F)[C@H](OC)[CH2:3][O:2][CH3:1] → CO[C@H](F)[C@H](OC)[CH3:3].[CH2:1]=[O:2] (loss of formaldehyde): broken C1–H4, O2–C3; formed C3–H4; activation energy 373 ± 9 kJ/mol

* * *

C1[C@H]2C[CH2:3][C@H:2]([Cl:1])O[C@H]12 → C1[C@H]2C[CH:3]=[CH:2]O[C@H]12.[ClH:1] (loss of hydrogen chloride): broken Cl1–C2, C3–H4; formed Cl1–H4; activation energy 166 ± 2 kJ/mol

* * *

CC[C:3](C)([CH2:2]C#[C:1]C)[NH2:4] → CC[C:3](C)=[NH:4].C[CH:1]=C=[CH2:2] (fragmentation): broken C2–C3, N4–H5; formed C1–H5; activation energy 219 ± 3 kJ/mol

CC#C[CH2:1][C:2](C)(CC)[NH2:3] → CC#C/[CH:1]=[C:2](/C)CC.[NH3:3] (loss of ammonia): broken C1–H4, C2–N3; formed N3–H4; activation energy 267 ± 3 kJ/mol

CC#CCC(C)([NH2:1])[CH2:2]C → CC#CCC(C)([NH3+:1])[CH-:2]C ([1,3] hydrogen shift): broken C2–H3; formed N1–H3; activation energy 317 ± 3 kJ/mol

* * *

CC(=O)[C@@](C)(F)[C@@H:1]([OH:2])[Br:3] → CC(=O)C(C)(F)[CH:1]=[O:2].[BrH:3] (loss of hydrogen bromide): broken C1–Br3, O2–H4; formed Br3–H4; activation energy 157 ± 3 kJ/mol

CC(=[O:1])[C@@:2](C)(F)[C@H:3](Br)[OH:4] → Br[CH:3]=[O:4].C/C([OH:1])=[C:2](\C)F (fragmentation): broken C2–C3, O4–H5; formed O1–H5; activation energy 163 ± 3 kJ/mol

CC(=O)[C@@:1]([C@@H](O)Br)([CH3:2])[F:3] → CC(=O)[C:1](C(O)Br)=[CH2:2].[FH:3] (loss of hydrogen fluoride): broken C1–F3, C2–H4; formed F3–H4; activation energy 278 ± 3 kJ/mol

CC(=O)[C@@:1](C)([F:2])[C@@H:3](O)Br → CC(=O)/[C:1](C)=[C:3](\O)Br.[FH:2] (loss of hydrogen fluoride): broken C1–F2, C3–H4; formed F2–H4; activation energy 310 ± 3 kJ/mol

C[C@](F)([C@H](Br)[OH:3])[C:2](=O)[CH3:1] → C[C@]1(F)[C@H](Br)[O:3][C:2]1=O.[CH4:1] (loss of methane): broken C1–C2, O3–H4; formed C1–H4, C2–O3; activation energy 358 ± 3 kJ/mol

* * *

CCC1=C(Cl)[C:1](=O)[C:2]1(C)N → CC/C(C(Cl)=[C:1]=O)=[C:2](/C)N (ring opening): broken C1–C2; activation energy 119 ± 3 kJ/mol

CC[C:1]1=C(Cl)[C:2](=O)[C:3]1(N)[CH3:4] → CC[CH:1](C(Cl)=[C:2]=O)[C:3](N)=[CH2:4] (rearrangement): broken C2–C3, C4–H5; formed C1–H5; activation energy 337 ± 9 kJ/mol

CC[C:1]1=C(Cl)[C:2](=O)[C:3]1(C)[NH2:4] → CC[CH:1](C(Cl)=[C:2]=O)[C:3](C)=[NH:4] (rearrangement): broken C2–C3, N4–H5; formed C1–H5; activation energy 337 ± 9 kJ/mol